Calculated relative energies of isomers, kcal/mol (electronic energies, gas phase; best shapes found; ±0.7 kcal/mol)

O=C=C(Cl)C1=COCC1=O  0.0
O=C=C(Cl)c1cocc1O  8.7
O=C1COC2C(=O)C(Cl)=C12  24.5